Calculated relative energies of isomers, kcal/mol (gas phase, electronic energies; best shapes found; ±0.6 kcal/mol)

| isomer | energy |
|---|---|
| C=C/C(CO)=N/C=N | 0.0 |
| C/C=C1/CONC=N1 | 21.7 |
| C=CC1=NCNOC1 | 28.6 |
| C=CC(=N)CON=C | 34.8 |
| C=CC(=C)NCN=O | 44.9 |
| C=C/C(=C/ON)N=C | 46.8 |

| isomer | energy |
|---|---|
| CC(=O)CC1=NNCC1 | 0.0 |
| CC(=O)CC1CCN=N1 | 3.2 |
| CC(=O)/C=C1\CCNN1 | 7.1 |
| C=C(O)CC1=NNCC1 | 10.2 |
| CC(=O)C[C-]1CCN=[NH+]1 | 24.8 |
| C=[NH+][N-]C(=C)CC(C)=O | 36.5 |

| isomer | energy |
|---|---|
| NCC1=NNCC1 | 0.0 |
| N/C=C1\CCNN1 | 11.8 |
| C=CC(CN)N=N | 23.3 |
| NC[C-]1CCN=[NH+]1 | 24.9 |
| C1CC2(CN2)NN1 | 27.7 |
| NCC1=CC[NH2+][N-]1 | 38.8 |

| isomer | energy |
|---|---|
| CN1OC(O)(S)NC1=O | 0.0 |
| CN(OC(=O)S)C(=N)O | 7.5 |
| CN(OC(O)=S)C(=N)O | 13.1 |